Calculated relative energies of isomers, kJ/mol (gas phase, no zero-point energy; best shapes found; machine-learned potential)

CP/C(C=O)=C/N  0
CP/C(C=N)=C\O  47 ± 2
CPC1=CNC1O  136 ± 2

---

C/N=C1\[CH-][NH+]=C(C)CC1  0
CC1=[N+](C)[C-](C=N)CC1  22 ± 3
CN1C2=CNC1(C)CC2  136 ± 3
C[C@@H]1N[C@@]2(C)CCC1=N2  205 ± 9

---

C=C1C(=O)CO[C@@H]1[C@@H](C)P  0
CC(=P)C1(C)COCC1=O  1 ± 3
C[C@@]1(P)[C@H]2OCC(=O)[C@]21C  27 ± 3
C=C(P)C1OCC(O)=C1C  32 ± 3
C[C@H]1[C@H](OC=C=O)[C@@]1(C)P  167 ± 3
C=C(P)C1(C)[CH-][OH+]CC1=O  340 ± 3

---

C/C(=C\F)CCOC=O  0
C[C@@]1(F)CCO[C@H]1C=O  3 ± 3
C/C(CCO)=C(/F)C=O  47 ± 3
C/C(=C/CO)C(F)C=O  60 ± 3
C=C(CCO)C(F)C=O  67 ± 3
C[C@@]1([C@H](F)C=O)CCO1  83 ± 3
CC1(/C(F)=C\O)CCO1  106 ± 3